Calculated reaction energies (gas phase, electronic energies; relative to separate molecules; products apart, ions in contact; closed-shell steps only; from a machine-learned potential)

From C=CC(C)([O-])C=C
→ [CH-]=CC(C)(O)C=C: energy change 18.0 ± 0.3 kcal/mol  ([1,4] hydrogen shift)
→ C=[C-]C(C)(O)C=C: energy change 21.0 ± 0.3 kcal/mol  ([1,3] hydrogen shift)
→ C=CC([CH2-])(O)C=C: energy change 24.6 ± 0.3 kcal/mol  ([1,3] hydrogen shift)
→ C=CC(C)=O.[CH-]=C: energy change 32.5 ± 0.3 kcal/mol  (dissociation)
→ C#C.C/C=C(/C)[O-]: energy change 9.2 ± 0.3 kcal/mol  (loss of acetylene)
→ C[C@@]1([O-])[C@@H]2CC[C@@H]21: energy change 12.5 ± 0.3 kcal/mol

* * *

From CN=C=CON.NC/N=C(/S)Cl
→ CN=C=CON.NCNC(=S)Cl: energy change -11.6 ± 0.8 kcal/mol  (hydrogen shift, carried by another molecule)
→ CN/C(=C\ON)S/C(Cl)=N/CN: energy change -31.6 ± 0.8 kcal/mol  (addition)
→ C=N/C(=C/ON)N(CN)C(S)Cl: energy change -25.6 ± 0.8 kcal/mol  (addition)

* * *

From C=C/N=N\C#CCl
→ Cl[C]C1=NN=CC1: energy change 1.6 ± 2.1 kcal/mol  (ring closure (ring of 5))
→ ClC1=C=NN=CC1: energy change -12.9 ± 0.5 kcal/mol  (ring closure (ring of 6))
→ C=C=NN=C=CCl: energy change -9.5 ± 0.5 kcal/mol  ([1,5] hydrogen shift)

* * *

From N#C[CH-]c1ccc(Cl)cc1
→ N#CCc1[c-]cc(Cl)cc1: energy change 32.9 ± 0.7 kcal/mol  ([1,3] hydrogen shift)
→ Clc1ccc(C2[C-]=N2)cc1: energy change 48.0 ± 0.7 kcal/mol  (ring closure (ring of 3))
→ N=C=Cc1c[c-]c(Cl)cc1: energy change 61.4 ± 0.7 kcal/mol  (hydrogen shift)
→ [CH-]=C1C=CC(Cl)=CC1C#N: energy change 67.1 ± 0.7 kcal/mol  ([1,3] shift of a group)

* * *

From CNN(C)C#CCO
→ C=N.CN=C=CCO: energy change -17.3 ± 0.6 kcal/mol
→ C/N=[N+](C)\[C-]=C\CO: energy change 8.0 ± 0.6 kcal/mol  ([1,4] hydrogen shift)
→ C#CN(C)NC.C=O: energy change 20.4 ± 0.6 kcal/mol  (loss of formaldehyde)
→ C=C=C(O)N(C)NC: energy change -9.0 ± 0.6 kcal/mol  ([1,3] shift of a group)

* * *

From C[C@@H](N)C(=S)[C@H](N)[C@@H](C)Cl
→ C[C@@H](Cl)[C@@H](N)[C@@]1(S)N[C@@H]1C: energy change 11.3 ± 0.7 kcal/mol
→ C=C[C@@H](N)C(=S)[C@@H](C)N.Cl: energy change 20.7 ± 0.7 kcal/mol  (loss of hydrogen chloride)
→ C/C=C(\N)C(=S)C(C)N.Cl: energy change 10.9 ± 0.7 kcal/mol  (loss of hydrogen chloride)
→ C[C@@H](N)/C(S)=C(\N)[C@@H](C)Cl: energy change -3.6 ± 0.7 kcal/mol  ([1,3] hydrogen shift)

* * *

From CONC1(C)CCSS1
→ CO/N=C(\C)CCSS: energy change 0.8 ± 0.6 kcal/mol
→ COC1(C)CCSSN1: energy change -26.4 ± 0.6 kcal/mol
→ CONC1(C)CCS1=S: energy change 23.2 ± 0.6 kcal/mol  ([1,2] shift of a group)

* * *

From C=C[C@@](C)(O)[C@H](Cl)CF
→ C/C=C(/C)O.F/C=C/Cl: energy change 24.5 ± 0.6 kcal/mol
→ C=C[C@@](O)(Cl)[C@@H](C)CF: energy change -1.6 ± 0.6 kcal/mol
→ C=CC(C)(O)C(=C)Cl.F: energy change 12.9 ± 0.6 kcal/mol  (loss of hydrogen fluoride)
→ C=C/C(C)=C(/Cl)CF.O: energy change 12.8 ± 0.6 kcal/mol  (loss of water)
→ C[C@H]1O[C@@]1(C)[C@H](Cl)CF: energy change 8.0 ± 0.6 kcal/mol
→ C=C=C(C)C(Cl)CF.O: energy change 25.5 ± 0.6 kcal/mol  (loss of water)
→ C=CC(C)=O.FCCCl: energy change 10.8 ± 0.6 kcal/mol
→ C.C=CC(=O)C(Cl)CF: energy change 11.0 ± 0.6 kcal/mol  (loss of methane)

* * *

From CN1COC1C=S
→ C/N=C/C=S.C=O: energy change -1.0 ± 0.5 kcal/mol  (retro-[2+2] cycloaddition)
→ C=NCO/C=C/S: energy change -8.5 ± 0.5 kcal/mol
→ C=NC.O=CC=S: energy change 0.5 ± 0.5 kcal/mol  (retro-[2+2] cycloaddition)
→ C/N=C\C=S.C=O: energy change 4.2 ± 0.5 kcal/mol  (retro-[2+2] cycloaddition)
→ C/N=C/O/C=C\S: energy change -21.4 ± 0.5 kcal/mol
→ C[N+]1=COC1C[S-]: energy change 28.6 ± 0.5 kcal/mol  ([1,4] hydrogen shift)
→ CN(C=O)C1CS1: energy change -39.3 ± 0.5 kcal/mol

* * *

From CC(=O)CN1C(=O)CC(=O)NC1=O
→ CC(=O)CN1C(=O)CC(O)=NC1=O: energy change 13.7 ± 0.9 kcal/mol  ([1,3] hydrogen shift)
→ CC(=O)CN1C(=O)CC(=O)N=C1O: energy change 19.6 ± 0.9 kcal/mol  ([1,3] hydrogen shift)
→ CC(=O)C[NH+]1C(=O)C=C([O-])NC1=O: energy change 37.2 ± 0.9 kcal/mol  (hydrogen shift)

* * *

From C=CCC(C)OC(N)=S
→ C=C/C=C\C.NC(=O)S: energy change 11.9 ± 0.6 kcal/mol
→ C=CCC=C.NC(=O)S: energy change 17.3 ± 0.6 kcal/mol
→ C=CCC(C)O.N=C=S: energy change 19.3 ± 0.6 kcal/mol
→ CC1CCCSC(=N)O1: energy change -0.8 ± 0.6 kcal/mol
→ C=CCC=C.NC(O)=S: energy change 18.3 ± 0.6 kcal/mol

* * *

From CBSC#CCl.ON1CC1Cl
→ CBS/C(=C\Cl)ON1CC1Cl: energy change -36.4 ± 0.8 kcal/mol  (addition)
→ CBS/C=C(\Cl)ON1CC1Cl: energy change -39.0 ± 0.8 kcal/mol  (addition)